Loss of hydrogen cyanide: 9 computed examples (electronic energies, gas phase; products apart; closed-shell steps only; machine-learned potential, ±0.6 kcal/mol)

reaction energy in kcal/mol
C=NC(N)([SiH3])C(C)=S | C#N.C/C(S)=C(/N)[SiH3] | 1.4
C=NC(N)([SiH3])C(C)=S | C#N.C/C([S-])=C(/[NH3+])[SiH3] | 13.5
C=NC(N)C(=O)PN | C#N.N/C=C(\O)PN | 9.0
C=NC1C=C(CC)C1=S | C#N.CCC1C=CC1=S | 5.6
C=NC(CC)C(C)=O | C#N.CC/C=C(\C)O | 13.3
CC(Cl)OC=N | C#N.CC(O)Cl | 10.3
CNC(=O)C(C#N)C=N | C#N.C/N=C(\O)C=C=N | 44.6
C[SiH2]C(C)(C=N)CBr | C#N.C[SiH2]C(C)CBr | 9.3
C=CCC(C)(C=N)CC | C#N.C=CCC(C)CC | 9.5